Partners for N#C/C=C\Oc1ccccc1: lowest computed barriers found (electronic energies, gas phase; relative to separate molecules; ±0.9 kcal/mol)

- ozone → N#C[C@H]1OOO[C@H]1Oc1ccccc1 (barrier 5.8 kcal/mol, reaction energy -50.8 kcal/mol)
- nitric acid → N#C[C@H]1ON(O)O[C@H]1Oc1ccccc1 (barrier 33.7 kcal/mol, reaction energy -3.3 kcal/mol)
- hydrogen chloride → N=C(Cl)/C=C\Oc1ccccc1 (barrier 34.6 kcal/mol, reaction energy -2.1 kcal/mol)
- hydrogen fluoride → N#CCC(F)Oc1ccccc1 (barrier 37.6 kcal/mol, reaction energy -17.0 kcal/mol)
- hydrogen bromide → N#C/C=C\OC1=CC=CC(Br)C1 (barrier 42.3 kcal/mol, reaction energy 10.4 kcal/mol)
- water → N#CCC(O)Oc1ccccc1 (barrier 47.9 kcal/mol, reaction energy -18.0 kcal/mol)